Computed reactant, transition state and product (gas phase, no zero-point energy; machine-learned potential, ±0.5 kcal/mol)

C[C@H]1C(=O)[C@@]1(O)F → C/C=C(/O)C(=O)F

Reactant (Å):
C -0.371 1.452 -0.576
C -0.396 -0.048 -0.405
C 0.881 -0.810 -0.471
O 1.813 -1.173 -1.123
C 0.209 -0.699 0.849
O -0.487 -1.731 1.404
F 0.750 0.139 1.777
H 0.520 1.876 -0.119
H -0.367 1.706 -1.633
H -1.243 1.904 -0.108
H -1.279 -0.570 -0.761
H 0.141 -2.380 1.735

Transition state (Å), 14.3 kcal/mol above it:
C -0.437 1.501 -0.521
C -0.296 0.018 -0.672
C 0.843 -0.783 -0.333
O 1.285 -1.817 -0.821
C 0.378 -0.645 1.027
O 0.067 -1.723 1.736
F 0.417 0.425 1.794
H 0.383 1.948 0.031
H -0.446 1.943 -1.518
H -1.375 1.764 -0.036
H -1.003 -0.480 -1.330
H 0.356 -2.486 1.214

Product (Å), at -42.8 kcal/mol:
C -0.480 1.537 -0.561
C -0.212 0.092 -0.852
C 0.204 -0.862 -0.008
O 0.415 -2.131 -0.452
C 0.474 -0.717 1.430
O 0.869 -1.595 2.131
F 0.224 0.496 1.927
H 0.269 1.973 0.093
H -0.490 2.099 -1.491
H -1.450 1.672 -0.082
H -0.368 -0.251 -1.868
H 0.718 -2.652 0.302

Changing bonds at start, saddle and product (Å; atoms numbered as listed): C2-C5 1.54, 1.94, 2.52; O6-H12 0.96, 0.97, 2.12; O4-H12 3.53, 2.33, 0.96